Calculated reactions, lowest barriers found (gas phase, electronic energies; reactants and products apart; closed-shell steps only; from a machine-learned potential)

reaction, barrier, reaction energy (kcal/mol)
C[C@@H](O)[C@@H](C)C=S -> C[C@@H]1[C@@H](C)O[C@@H]1S | 41 ± 1 | 7 ± 1
C[C@@H](O)[C@@H](C)C=S -> C/C=C/S.C=CO | 45 ± 1 | 24 ± 1
C[C@@H](O)[C@@H](C)C=S -> C/C(=C/S)C(C)O | 48 ± 1 | 1 ± 1
C[C@@H](O)[C@@H](C)C=S -> C=CC(C)C=S.O | 70 ± 1 | 15 ± 1
C[C@@H](O)[C@@H](C)C=S -> C[C@H]1CSO[C@@H]1C | 73 ± 1 | 0 ± 1
C[C@@H]1NCC(Br)=C[C@@H]1F -> CC1C=CC(Br)=CN1.F | 64 ± 1 | 9 ± 1
C[C@@H]1NCC(Br)=C[C@@H]1F -> C[C@@H]1[NH2+]C=C(Br)[CH-][C@@H]1F | 73 ± 1 | 42 ± 1
C[C@@H]1NCC(Br)=C[C@@H]1F -> C=CC(F)/C=C(/Br)CN | 77 ± 1 | 22 ± 1
C[C@@H]1NCC(Br)=C[C@@H]1F -> C=N[C@@H](C)[C@@H](F)/C=C/Br | 90 ± 1 | 20 ± 1
CCC(N)(CN=C=S)OP -> CCC(=O)CN=C=S.NP | 38 ± 1 | 14 ± 1
CCC(N)(CN=C=S)OP -> CCC(=N)CN=C=S.OP | 43 ± 1 | 16 ± 1
CCC(N)(CN=C=S)OP -> C/C=C(\N)CN=C=S.OP | 46 ± 1 | 17 ± 1
CCC(N)(CN=C=S)OP -> CCC(N)(CNC#[S+])O[PH-] | 62 ± 2 | 45 ± 2
CCC(N)(CN=C=S)OP -> CCC([NH3+])(/C=N\[C-]=S)OP | 67 ± 1 | 52 ± 1
CCC(N)(CN=C=S)OP -> C=NC=S.CCC(=N)OP | 73 ± 1 | 34 ± 1
C=NCC(=N)F.OC=C=C1CO1 -> N=C(F)CN1C/C(=C2/CO2)C1O | 19 ± 1 | -32 ± 1
C=NCC(=N)F.OC=C=C1CO1 -> C=N/C=C(/F)NC(O)/C=C1/CO1 | 32 ± 1 | -31 ± 1
C=NCC(=N)F.OC=C=C1CO1 -> C=N/C=C(/F)NC1(/C=C\O)CO1 | 32 ± 1 | -45 ± 1
CN(N)CC=O -> C=CO.CN=N | 41 ± 1 | 20 ± 1
CN(N)CC=O -> C=CO.C=NN | 56 ± 1 | 18 ± 1
CN(N)CC=O -> CN(N)/C=C/O | 71 ± 1 | 9 ± 1
CN(N)CC=O -> C=NCC=O.N | 75 ± 1 | -7 ± 1
CN(N)CC=O -> CN1CC(O)N1 | 92 ± 1 | 15 ± 1
CO/C(C)=C(/C)CBr -> C=C(C)C(C)(Br)OC | 28 ± 1 | -1 ± 1
CO/C(C)=C(/C)CBr -> C=C(C)C(C)=O.CBr | 69 ± 2 | -1 ± 1
CO/C(C)=C(/C)CBr -> CC(=O)C(C)(C)CBr | 74 ± 1 | -23 ± 1
CO/C(C)=C(/C)CBr -> C=C=C(C)CBr.CO | 77 ± 1 | 31 ± 1